Lowest calculated barriers found (electronic energies, gas phase; products apart; machine-learned potential, ±3 kJ/mol)

Reactions of N#CCC(N)(C#N)CCN
  C=C=N.N#CC(=N)CCN   activation energy 227 kJ/mol   ΔE 183 kJ/mol
  C=CN.N#CCC(N)=C=N   activation energy 298 kJ/mol   ΔE 198 kJ/mol
  N#CCC1(N)[C]NNCC1   activation energy 369 kJ/mol   ΔE 220 kJ/mol
  N#CC(N)(C=C=N)CCN   activation energy 393 kJ/mol   ΔE 111 kJ/mol
  CC#N.N#CC(=N)CCN   activation energy 434 kJ/mol   ΔE 66 kJ/mol